Isomers by computed energy, eV (gas phase, electronic energies; best shapes found; ±0.03 eV)

CC/N=C(\O)CN  0.00
CC(N)C(=O)CN  0.00
CC(N)/C(O)=C\N  0.38
C[C@H]1N[C@@]1(O)CN  0.76
C[CH-]/[NH+]=C(\O)CN  1.98

---

C#CC/C([O-])=C\c1ccc(Cl)cc1  0.00
[CH-]=C=C/C(O)=C\c1ccc(Cl)cc1  0.36
Clc1ccc(/C=C2\C[C-]=CO2)cc1  0.81
C#CC/C(O)=[C-]\c1ccc(Cl)cc1  1.60
C#CC/C(O)=C\c1[c-]cc(Cl)cc1  1.96